Calculated barriers (gas phase, electronic energies; relative to separate molecules)

# C=C1CC=CP1.S=C=C1NCO1

| product | barrier (kcal/mol) | kind |
|---|---|---|
| C=C1CC=C[P-]1.S=CC1=[NH+]CO1 | 4.2 ± 2.2 | hydrogen transfer between molecules |
| C=C1C=CC=[PH+]1.[S-]/C=C1/NCO1 | 19.5 ± 2.2 | hydrogen transfer between molecules |

# CO[C@@H]1NCN[C@H]1[C@@H](O)S

| product | barrier (kcal/mol) | kind |
|---|---|---|
| CO[C@@H]1NCN[C@H]1C=O.S | 32.1 ± 0.7 | loss of hydrogen sulfide |
| CO[C@@H]1NCN[C@H]1C=S.O | 37.3 ± 0.7 | loss of water |
| CO.O[C@@H](S)[C@H]1C=NCN1 | 58.0 ± 0.7 | loss of methanol |
| C=N[C@@H]([C@@H](O)S)[C@@H](N)OC | 66.4 ± 0.7 |  |
| C=N[C@@H](OC)[C@@H](N)[C@@H](O)S | 67.0 ± 0.7 |  |
| COC1NCN/C1=C/O.S | 73.7 ± 0.7 | loss of hydrogen sulfide |
| COC1CNCN1.O=CS | 89.9 ± 0.7 |  |

# CC(C)O[C@@H](O)[C@H](C)N

| product | barrier (kcal/mol) | kind |
|---|---|---|
| CC(C)O.CC(N)C=O | 46.1 ± 0.6 |  |
| CC(C)O[C-](O)C(C)[NH3+] | 75.0 ± 0.6 | [1,3] hydrogen shift |
| C=CC(O)OC(C)C.N | 75.8 ± 0.6 | loss of ammonia |
| CC(N)C(=O)O.CCC | 93.5 ± 0.7 |  |
| CC(C)OCO.CC=N | 109.9 ± 0.6 |  |
| CCCO[C@@H](O)[C@H](C)N | 140.2 ± 2.1 |  |

# C=C=CNO.NSN=C=C=NN1OS1

| product | barrier (kcal/mol) | kind |
|---|---|---|
| C=C(/C=N/O)C(=C=NSN)/N=N/OS | 0.6 ± 1.0 |  |